Loss of hydrogen sulfide, calculated (gas phase, no zero-point energy; products apart; closed-shell steps only)

(barrier, reaction energy; kcal/mol)
C[C@@H]1CC(CCS)C[C@H]1C>>C=CC1C[C@@H](C)[C@H](C)C1.S  73.6 ± 0.7  +20.7 ± 0.7
C/C=C(\F)C(C)CS>>C=C(C)/C(F)=C/C.S  75.3 ± 0.6  +17.0 ± 0.6
C[C@@H](S)[C@H]1CO[C@@H]1C>>C=C[C@H]1CO[C@@H]1C.S  71.8 ± 0.6  +22.9 ± 0.6
CC(C)(S)P1CCC(S)C1>>CC(C)(S)P1C=CCC1.S  66.6 ± 0.7  +17.9 ± 0.7
CC(S)(CN)NP>>C/C(=C/N)NP.S  82.5 ± 0.5  +16.1 ± 0.5
C[SiH2]/C(C)=C(\C)NS>>C=C([SiH2]C)C(C)=N.S  46.6 ± 2.1  +2.8 ± 0.6
CC(C)(S)P1CCC(S)C1>>C=C(C)P1CCC(S)C1.S  56.8 ± 0.7  +21.2 ± 0.7
C=C(C)[C@@]1(C)OC[C@H](S)O1>>C=C(C)C1(C)OC=CO1.S  60.9 ± 0.7  +21.8 ± 0.7
C=CC(O)C(S)S>>C=CC(S)C=O.S  69.1 ± 0.5  +10.6 ± 0.5
C=CC(O)C(S)S>>C=CC(O)C=S.S  40.3 ± 0.5  +17.5 ± 0.5
CC(C)(S)P1CCC(S)C1>>CC(C)(S)P1CC=CC1.S  66.8 ± 0.7  +18.6 ± 0.7
C/C=N/C(F)(S)OC>>C=C/N=C(/F)OC.S  65.1 ± 0.6  +16.7 ± 0.6